Lowest calculated barriers found (gas phase, no zero-point energy; reactants and products apart; from a machine-learned potential, ±0.8 kcal/mol)

reaction, reaction energy, barrier (kcal/mol)
CCC(C)(N)SC=S >> C=C(N)CC.S=CS  22  29
CCC(C)(N)SC=S >> C[C@@]1(N)CC[C@H](S)S1  -12  71
C=C1CC1S.NSOC(=O)O >> NSOC(=O)OC[C@@H]1C[C@H]1S  -27  33
C=C1CC1S.NSOC(=O)O >> NSOC(O)(O)CC1=CC1S  11  51
C=C1CC1S.NSOC(=O)O >> NS[C@@]1(COC(=O)O)C[C@@H]1S  -38  51
C=C1CC1S.NSOC(=O)O >> C[C@@]1(NSOC(=O)O)C[C@H]1S  -33  63
C=C1CC1S.NSOC(=O)O >> O=C(O)OSNC[C@@H]1C[C@@H]1S  -31  63
C=C1CC1S.NSOC(=O)O >> C[C@@]1(NSOC(=O)O)C[C@@H]1S  -33  64
Br.O=C=NCc1ccc(F)cc1 >> O=C(Br)NCc1ccc(F)cc1  -17  16